Calculated barriers (gas phase, no zero-point energy; relative to separate molecules; closed-shell steps only)

{"reactant": "C[C@@H]1C=C[C@@H](N)[C@H]1F", "reactions_kj_mol": [{"product": "CC1=CC=CC1F.N", "barrier": 230, "error": 2, "type": "loss of ammonia"}, {"product": "CC1=CC(N)C=C1.F", "barrier": 246, "error": 2, "type": "loss of hydrogen fluoride"}, {"product": "CC1C=CC(=N)C1.F", "barrier": 271, "error": 2, "type": "loss of hydrogen fluoride"}, {"product": "C[C@@H]1C=[C-][C@@H]([NH3+])[C@H]1F", "barrier": 311, "error": 2, "type": "[1,3] hydrogen shift"}]}

{"reactant": "C=NC#CC=O.NC1=C(Cl)CO1", "reactions_kj_mol": [{"product": "N=C1OCC1(Cl)CN=C=C=CO", "barrier": -18, "error": 4, "type": "addition"}, {"product": "C=NC#C[C@@H](O)[C@]1(Cl)COC1=N", "barrier": 25, "error": 4, "type": "addition"}, {"product": "CN(C#CC=O)C1(Cl)COC1=N", "barrier": 146, "error": 4, "type": "addition"}]}

{"reactant": "C=C1CC(C)(C)C(C)=N1", "reactions_kj_mol": [{"product": "CC1=N[C@@]2(C)C[C@@]2(C)C1", "barrier": 302, "error": 9}, {"product": "C=C1N=C(C)CC1(C)C", "barrier": 376, "error": 3, "type": "[1,5] hydrogen shift"}]}